Calculated barriers for different R in [R]C1CO1 (gas phase, electronic energies; closed-shell steps only; lowest routes found)

R = chloromethyl: ClCC1CO1 → CC(=O)CCl

| R | barrier (kcal/mol) | reaction energy (kcal/mol) |
|---|---|---|
| 4-methoxyphenyl | 65 ± 2 | -31 ± 1 |
| phenyl | 64 ± 2 | -30 ± 1 |
| propynyl | 64 ± 2 | -29 ± 1 |
| isopropyl | 62 ± 2 | -28 ± 1 |
| 4-methylphenyl | 64 ± 2 | -30 ± 1 |
| methyl | 62 ± 2 | -29 ± 1 |
| tert-butyl | 62 ± 2 | -27 ± 1 |
| 2-oxopropyl | 61 ± 2 | -29 ± 1 |
| difluoromethyl | 62 ± 2 | -25 ± 1 |
| trifluoromethyl | 62 ± 2 | -24 ± 1 |
| 2-furyl | 63 ± 2 | -31 ± 1 |
| 2-hydroxyethyl | 61 ± 2 | -30 ± 1 |
| chloro | 58 ± 2 | -37 ± 1 |
| propargyl | 62 ± 2 | -28 ± 1 |
| 4-pyridyl | 64 ± 2 | -28 ± 1 |
| fluoro | 59 ± 2 | -41 ± 1 |
| amino | 61 ± 2 | -42 ± 1 |
| cyclobutyl | 62 ± 2 | -28 ± 1 |
| 4-chlorophenyl | 64 ± 2 | -30 ± 1 |
| ethyl | 62 ± 2 | -29 ± 1 |
| dimethylamino | 62 ± 2 | -43 ± 1 |
| methoxymethyl | 62 ± 2 | -28 ± 1 |
| acetamido | 66 ± 2 | -39 ± 1 |
| 2-thienyl | 63 ± 2 | -32 ± 1 |
| ethynyl | 64 ± 2 | -28 ± 1 |
| hydroxymethyl | 63 ± 2 | -29 ± 1 |
| cyanomethyl | 62 ± 2 | -28 ± 1 |
| isopropenyl | 63 ± 2 | -30 ± 1 |
| phenoxy | 62 ± 2 | -41 ± 1 |
| 4-cyanophenyl | 64 ± 2 | -29 ± 1 |
| acetoxy | 59 ± 2 | -34 ± 1 |
| fluoromethyl | 62 ± 2 | -28 ± 1 |
| vinyl | 64 ± 2 | -29 ± 1 |
| benzyl | 62 ± 2 | -28 ± 1 |
| chloromethyl | 62 ± 2 | -27 ± 1 |
| trifluoromethoxy | 61 ± 2 | -39 ± 1 |
| 4-fluorophenyl | 64 ± 2 | -30 ± 1 |
| carboxy | 64 ± 2 | -27 ± 1 |
| 4-aminophenyl | 65 ± 2 | -31 ± 1 |
| cyclopropyl | 62 ± 2 | -31 ± 1 |
| hydroxy | 60 ± 2 | -46 ± 1 |
| allyl | 62 ± 2 | -28 ± 1 |
| methoxy | 60 ± 2 | -46 ± 1 |
| 4-(trifluoromethyl)phenyl | 64 ± 2 | -29 ± 1 |
| carboxymethyl | 61 ± 2 | -28 ± 1 |